Retro-[2+2] cycloaddition: 10 computed examples (electronic energies, gas phase; products apart; closed-shell steps only; from a machine-learned potential, ±2 kJ/mol)

reaction energy in kJ/mol
CCCCC1CNO1>>C=N.CCCCC=O  -124
OCC1=NNC1Cl>>N#CCO.N=CCl  -103
CSC1(C)CCN1C#N>>C=C(C)SC.C=NC#N  83
O=C1CN=C1Br>>C=C=O.N#CBr  33
FN1CC[C@H]1S[C@]1(CCl)CO1>>C=C.F/N=C/SC1(CCl)CO1  66
C#C[C@]1(Cl)O[C@H](CC)C1(C)C>>C#CC(=O)Cl.CCC=C(C)C  26
C/N=C1/NC=C1Cl>>C#CCl.CN=C=N  101
C=C(C)N1[C@H]2CO[C@H]21>>C=C(C)N1C=C1.C=O  209
C[C@H]1CC(C)(C)[C@H]1F>>C/C=C\F.C=C(C)C  92
CSC1(C)CCN1C#N>>C=C.CS/C(C)=N/C#N  36